Calculated reactions, lowest barriers found (electronic energies, gas phase; relative to separate molecules; from a machine-learned potential, ±0.5 kcal/mol)

From C=C=C(O)OCC(=C)O
1. C=CC1(O)OCC(=C)O1; barrier 20 kcal/mol; reaction energy -36 kcal/mol
2. C=C(O)CC(=C)C(=O)O; barrier 25 kcal/mol; reaction energy -56 kcal/mol
3. C=CC(=O)OCC(=C)O; barrier 37 kcal/mol; reaction energy -43 kcal/mol
4. C=C=C(O)OCC(C)=O; barrier 58 kcal/mol; reaction energy -11 kcal/mol

* * *

From C[Si](C)(C)C/N=C(/N)[O-]
1. C[Si](C)(C)CNC(=N)[O-]; barrier 42 kcal/mol; reaction energy 4 kcal/mol

* * *

From NN=C=S.OBCO
1. N/N=C1\[OH+][BH-](CO)S1; barrier 27 kcal/mol; reaction energy 12 kcal/mol
2. N/N=C(\S)OBCO; barrier 39 kcal/mol; reaction energy -6 kcal/mol